Loss of hydrogen chloride: 6 computed examples (electronic energies, gas phase; products apart; closed-shell steps only; ±0.6 kcal/mol)

barrier, reaction energy in kcal/mol
- O/C=C\CC(S)Cl → Cl.O/C=C\CC=S: 38.4, 14.5
- CO/C=C1\CCCCC1(Cl)Cl → CO/C=C1\CCCC=C1Cl.Cl: 39.6, 11.9
- C[C@H]1NO[C@H](C(=O)Br)[C@@H]1Cl → CC1=CC(C(=O)Br)ON1.Cl: 64.8, 11.7
- C[C@H](Cl)[C@@]1(C#N)C[C@@H]1F → C=C[C@@]1(C#N)C[C@@H]1F.Cl: 60.6, 20.6
- C=C(C)C(Cl)NON → C=C(C)/C=N\ON.Cl: 28.6, 5.2
- C[C@H](CCF)[C@H](O)Cl → CC(C=O)CCF.Cl: 32.8, 11.3